Calculated relative energies of isomers, kcal/mol (gas phase, electronic energies; best shapes found; ±0.6 kcal/mol)

| isomer | energy |
|---|---|
| O=NOC1C=CCCC1 | 0.0 |
| [O-][N+]1=C[C@H]2CCC[C@H]2O1 | 4.4 |
| O=[N+]([O-])[C@H]1[C@H]2CCC[C@H]21 | 12.0 |
| [O-]/[N+](O)=C\C1C=CCC1 | 16.0 |

| isomer | energy |
|---|---|
| C=C/C=C(\C)Cl | 0.0 |
| CC1=CCC1Cl | 8.0 |
| C[C@@]1(Cl)[C@H]2C[C@H]21 | 25.1 |
| CC1=CC1CCl | 32.1 |

| isomer | energy |
|---|---|
| CC(=S)P1NC(=N)[C@@H](C)[C@H]1F | 0.0 |
| CC(=S)P(N)[C@H](F)[C@H](C)C#N | 6.5 |
| C=C(S)P(N)[C@H](F)[C@H](C)C#N | 11.6 |
| CC(=S)P(N)[C@H](F)[C@@]1(C)C=N1 | 47.9 |

| isomer | energy |
|---|---|
| CSC(=O)C1COC1=O | 0.0 |
| CSC(=O)/C(C=O)=C\O | 6.3 |
| CSC(=O)C(=C=O)CO | 8.4 |
| CS/C(O)=C1/COC1=O | 16.6 |
| CSC(=O)C1=C(O)OC1 | 22.8 |
| CS/C(O)=C1\C(=O)C1O | 57.3 |